Computed activation energies (gas phase, no zero-point energy; relative to separate molecules; closed-shell steps only)

Reactions of CC1=C(Cl)CC(Cl)C1

| product | barrier (kJ/mol) |
|---|---|
| CC1=C(Cl)CC=C1.Cl | 235 ± 2 |
| CC1=C(Cl)C=CC1.Cl | 237 ± 2 |

Reactions of C#CC(=C=O)C(=O)ONC=C

| product | barrier (kJ/mol) |
|---|---|
| C#CC(=C=O)C(=O)OCC=N | 127 ± 3 |
| C#CC(=C=O)C(=O)O.C=C=N | 211 ± 9 |
| C=CNOC1=C2C(=O)C2=CO1 | 249 ± 3 |

Reactions of C[SiH2]N1CN1.Nc1cocn1

| product | barrier (kJ/mol) |
|---|---|
| C[Si@H]([C@@H]1OCN=C1N)N1CN1 | 132 ± 3 |
| C[Si@H]([C@@H]1N=C(N)CO1)N1CN1 | 174 ± 3 |
| C[SiH2]N1N[C@H]1[C@@H]1N=C(N)CO1 | 250 ± 3 |

Reactions of C=C(O)C(O)Br.CC1=NOCC1

| product | barrier (kJ/mol) |
|---|---|
| CC1=CCON1[C@](C)(O)[C@H](O)Br | 159 ± 4 |

Reactions of C=C(C)C/C(C)=C(\C)CN

| product | barrier (kJ/mol) |
|---|---|
| C=C1C[C@H](C)C[C@@]1(C)CN | 289 ± 9 |
| C=C(C)C[C@H](C)[C@@]1(C)CN1 | 332 ± 3 |
| C=C(C)/C=C(\C)C(C)CN | 337 ± 3 |

Reactions of C#C[C@]12COC[C@H](O1)S[C@@H]2S

| product | barrier (kJ/mol) |
|---|---|
| C=C=C1COCC(SC=S)O1 | 156 ± 3 |
| C#C[C@]1(C=S)COC[C@@H](S)O1 | 177 ± 3 |
| C1=C[C@]23COC[C@H](O2)S[C@@H]3S1 | 225 ± 3 |
| C#C[C@@]1(O)COC=CS[C@@H]1S | 297 ± 3 |
| C#CC1=COC[C@H](O)S[C@@H]1S | 329 ± 3 |
| O=CCOCC1=C=CSC1S | 371 ± 4 |